Loss of methanol, calculated (electronic energies, gas phase; products apart; closed-shell steps only)

barrier, reaction energy in kcal/mol
- COC(=O)CCC(C)N → CC1CCC(=O)N1.CO: 46.2 ± 0.6, 5.9 ± 0.6
- COC(P)OC(C)(C)CO → CC(C)(CO)OC=P.CO: 53.2 ± 0.7, 16.3 ± 0.7
- CON(C)CC(N)=O → C/N=C/C(N)=O.CO: 55.1 ± 0.6, -19.2 ± 0.6
- CON(C)CC(N)=O → C=NCC(N)=O.CO: 56.1 ± 0.6, -15.9 ± 0.6
- CO[C@H]1NCP(C)[C@@H]1N → CO.CP1CNC=C1N: 56.1 ± 0.7, 15.2 ± 0.6
- COCC(C=O)OC → C=C(C=O)OC.CO: 62.3 ± 0.3, 8.8 ± 0.3
- COC(C)(C)C#CN=O → C=C(C)C#CN=O.CO: 68.9 ± 0.6, 14.9 ± 0.6
- COC(C)N=C=S → C=CN=C=S.CO: 73.0 ± 0.5, 21.1 ± 0.5
- COC(C)(C=O)SCP → C=C(C=O)SCP.CO: 73.2 ± 0.6, 16.5 ± 0.6
- CCCC(OC)OC=O → CC/C=C\OC=O.CO: 76.7 ± 0.4, 23.4 ± 0.4
- N=CC(O)(CO)NP(O)Cl → CO.N=CC(=O)NP(O)Cl: 84.6 ± 0.7, 1.0 ± 0.7
- CC/C(OC)=C(\O)CCN → CC=C=C(O)CCN.CO: 84.8 ± 0.7, 31.1 ± 0.7